Lowest calculated barriers found (gas phase, electronic energies; reactants and products apart; closed-shell steps only; from a machine-learned potential)

{
 "reactant": "C[C@@H]1CC[C@@H]2CC2=C1O",
 "reactions_kcal_mol": [
  {
   "product": "C/C=C/CC1C/C1=C/O",
   "barrier": 79,
   "reaction_energy": 14,
   "error": 2
  },
  {
   "product": "CCCCC1CC1=C=O",
   "barrier": 87,
   "reaction_energy": 3,
   "error": 1
  }
 ]
}


{
 "reactant": "C[C@@H]1C=C(C(=S)Br)[C@@H](O)C1",
 "reactions_kcal_mol": [
  {
   "product": "CC1=CC(C(=S)Br)=CC1.O",
   "barrier": 56,
   "reaction_energy": 8,
   "error": 1,
   "type": "loss of water"
  },
  {
   "product": "CC1C=CC(C(=S)Br)=C1.O",
   "barrier": 71,
   "reaction_energy": 11,
   "error": 1,
   "type": "loss of water"
  },
  {
   "product": "CC(C)/C=C(\\C=O)C(=S)Br",
   "barrier": 92,
   "reaction_energy": 11,
   "error": 1
  }
 ]
}


{
 "reactant": "C[C@@H]1C=C(C#CCl)[C@@](O)(Cl)C1",
 "reactions_kcal_mol": [
  {
   "product": "CC1C=C(C#CCl)C(=O)C1.Cl",
   "barrier": 27,
   "reaction_energy": 5,
   "error": 1,
   "type": "loss of hydrogen chloride"
  },
  {
   "product": "CC1C=C(O)C(C#CCl)=C1.Cl",
   "barrier": 34,
   "reaction_energy": 17,
   "error": 1,
   "type": "loss of hydrogen chloride"
  },
  {
   "product": "CC(C=C=C=CCl)CC(=O)Cl",
   "barrier": 45,
   "reaction_energy": 6,
   "error": 1
  },
  {
   "product": "C[C@H]1C[C@@]2(Cl)O[C@@]2(C#CCl)C1",
   "barrier": 74,
   "reaction_energy": 18,
   "error": 1
  },
  {
   "product": "O[C@]1(Cl)C[C@@H]2C[C@@H]2C1=C=CCl",
   "barrier": 83,
   "reaction_energy": 6,
   "error": 1
  },
  {
   "product": "CC(/C=C/C#CCl)CC(=O)Cl",
   "barrier": 85,
   "reaction_energy": 4,
   "error": 1
  },
  {
   "product": "CC(C)/C=C(/C#CCl)C(=O)Cl",
   "barrier": 88,
   "reaction_energy": 8,
   "error": 1
  }
 ]
}


{
 "reactant": "CC1=C(Cl)C1Cl.Cl[C@@H]1[C@H]2CP[C@@H]12",
 "reactions_kcal_mol": [
  {
   "product": "C[C@]1(P2C[C@@H]3[C@@H](Cl)[C@@H]32)[C@H](Cl)[C@@H]1Cl",
   "barrier": 39,
   "reaction_energy": -43,
   "error": 1,
   "type": "addition"
  }
 ]
}


{
 "reactant": "COCPC(C)(C)N",
 "reactions_kcal_mol": [
  {
   "product": "C=PC(C)(C)N.CO",
   "barrier": 53,
   "reaction_energy": 14,
   "error": 1,
   "type": "loss of methanol"
  },
  {
   "product": "CC(C)=N.COCP",
   "barrier": 69,
   "reaction_energy": 18,
   "error": 2
  },
  {
   "product": "C=C(C)PCOC.N",
   "barrier": 70,
   "reaction_energy": 16,
   "error": 1,
   "type": "loss of ammonia"
  },
  {
   "product": "COC[PH](N)=C(C)C",
   "barrier": 74,
   "reaction_energy": 21,
   "error": 1,
   "type": "[1,2] shift of a group"
  }
 ]
}


{
 "reactant": "CC(Cl)=C=CN(C)C(C)F",
 "reactions_kcal_mol": [
  {
   "product": "C=CN(C)C=C=C(C)Cl.F",
   "barrier": 44,
   "reaction_energy": 16,
   "error": 1,
   "type": "loss of hydrogen fluoride"
  },
  {
   "product": "C#CC(C)Cl.C=NC(C)F",
   "barrier": 56,
   "reaction_energy": 23,
   "error": 1
  },
  {
   "product": "C#CC(C)Cl.C/N=C(/C)F",
   "barrier": 56,
   "reaction_energy": 17,
   "error": 1
  },
  {
   "product": "C/C(Cl)=C(C)/C=N/C(C)F",
   "barrier": 77,
   "reaction_energy": -26,
   "error": 1,
   "type": "[1,3] shift of a group"
  },
  {
   "product": "C=CF.CNC=C=C(C)Cl",
   "barrier": 78,
   "reaction_energy": 29,
   "error": 1
  }
 ]
}


{
 "reactant": "CC#COCO",
 "reactions_kcal_mol": [
  {
   "product": "C=O.CC=C=O",
   "barrier": 25,
   "reaction_energy": -13,
   "error": 1,
   "type": "loss of formaldehyde"
  },
  {
   "product": "C=O.CC#CO",
   "barrier": 50,
   "reaction_energy": 16,
   "error": 1,
   "type": "loss of formaldehyde"
  }
 ]
}


{
 "reactant": "CC(=S)C(C)(N)O",
 "reactions_kcal_mol": [
  {
   "product": "CC(=O)C(C)=S.N",
   "barrier": 39,
   "reaction_energy": 10,
   "error": 1,
   "type": "loss of ammonia"
  },
  {
   "product": "CC(=N)C(C)=S.O",
   "barrier": 57,
   "reaction_energy": 12,
   "error": 1,
   "type": "loss of water"
  },
  {
   "product": "C=C(S)C(C)(N)O",
   "barrier": 62,
   "reaction_energy": 5,
   "error": 1,
   "type": "[1,3] hydrogen shift"
  }
 ]
}